[4+2] cycloaddition: 6 computed examples (gas phase, electronic energies; relative to separate molecules; from a machine-learned potential)

(reaction energy; kcal/mol)
C=CC=C=NC.NCC(F)=S → C/N=C1\C=CCC(F)(CN)S1: -45.6 ± 0.8
C=CC(=S)C=N.CC/C=N/CN → CCC1CC=C(C=N)SN1CN: -26.9 ± 0.8
C#N.COC(=O)OCc1ccncc1 → COC(=O)OCC1=C[C@@H]2C=N[C@H]1C=N2: +15.1 ± 1.0
C=CC(=C)OC.COC(=O)OC → COC1=CCOC(OC)(OC)C1: -1.8 ± 0.5
Cc1nnc[nH]c1=O.O=c1ocns1 → C[C@@]12N=N[C@@H](NC1=O)[C@@]1(OC=NS1)O2: +15.7 ± 1.0
C=CC=C.COC(=O)OC → COC1(OC)CC=CCO1: -1.5 ± 0.4